Computed reactions, easiest found (gas phase, no zero-point energy; products apart, ions in contact)

reactant: CC(=O)N(C)OC#N
product: C=NC(C)=O.N=C=O
barrier: 22.4 ± 0.6 kcal/mol
reaction energy: -41.8 ± 0.6 kcal/mol

reactant: CC(=O)N(C)OC#N
product: C/N=C(/C)ON=C=O
barrier: 32.6 ± 2.1 kcal/mol
reaction energy: +2.6 ± 0.6 kcal/mol

reactant: CC(=O)N(C)OC#N
product: CO/C(C)=N/OC#N
barrier: 66.4 ± 0.6 kcal/mol
reaction energy: +8.7 ± 0.6 kcal/mol

reactant: CC(=O)N(C)OC#N
product: C=C(O)N(C)OC#N
barrier: 71.0 ± 0.6 kcal/mol
reaction energy: +21.6 ± 0.6 kcal/mol

reactant: CC(C)(C)[O+]=S(=O)(Cl)CC1CC1
product: CC(C)C[O+]=S(=O)(Cl)CC1CC1
barrier: 24.6 ± 0.8 kcal/mol
reaction energy: +8.0 ± 0.8 kcal/mol

reactant: CC(C)(C)[O+]=S(=O)(Cl)CC1CC1
product: CC(C)(C)Cl.O=S1(=[OH+])CC12CC2
barrier: 102.9 ± 0.8 kcal/mol
reaction energy: +32.0 ± 0.8 kcal/mol

reactant: C#COCCCOC
product: C=C=O.C=CCOC
barrier: 34.0 ± 0.3 kcal/mol
reaction energy: -14.9 ± 0.3 kcal/mol

reactant: C#COCCCOC
product: C#CO.C=CCOC
barrier: 63.7 ± 0.3 kcal/mol
reaction energy: +18.7 ± 0.3 kcal/mol

reactant: C#COCCCOC
product: C#COCC=C.CO
barrier: 70.4 ± 0.3 kcal/mol
reaction energy: +19.1 ± 0.3 kcal/mol

reactant: C#COCCCOC
product: CC1[C]OCCCO1
barrier: 91.6 ± 0.4 kcal/mol
reaction energy: +5.7 ± 0.3 kcal/mol